Computed reactant, transition state and product (gas phase, electronic energies; machine-learned potential, ±3 kJ/mol)

C=C(F)C(=C=S)C(=N)O → N=C(O)C1=C(F)CC1=S (ring closure (ring of 4))

Start (Å)
C 0.5 1.7 1.5
C -0.3 1.1 0.5
F -1.3 1.8 -0.1
C -0.2 -0.3 0.1
C -0.2 -1.2 1.1
S -0.3 -2.3 2.2
C -0.0 -0.7 -1.3
N -0.2 -1.8 -1.8
O 0.3 0.4 -2.0
H 0.3 2.7 1.7
H 1.3 1.2 1.9
H -0.5 -2.5 -1.1
H 0.4 0.0 -3.0

Saddle point (Å), 101 kJ/mol above the start
C 0.4 1.3 1.7
C -0.1 1.2 0.4
F -0.8 2.2 -0.2
C -0.1 -0.1 -0.1
C -0.1 -0.7 1.1
S -0.3 -1.9 2.1
C -0.1 -0.7 -1.4
N -0.1 -1.9 -1.7
O -0.0 0.2 -2.4
H -0.1 2.0 2.4
H 1.4 1.0 1.9
H -0.2 -2.5 -0.9
H -0.1 -0.3 -3.2

Product (Å), -18 kJ/mol from the start
C 0.3 1.0 1.7
C 0.1 1.3 0.2
F 0.1 2.5 -0.4
C -0.0 0.0 -0.2
C 0.1 -0.4 1.2
S 0.2 -1.9 1.9
C -0.2 -0.7 -1.4
N -0.4 -1.9 -1.6
O -0.3 0.2 -2.5
H -0.5 1.4 2.4
H 1.2 1.3 2.1
H -0.3 -2.4 -0.7
H -0.5 -0.4 -3.3

Bond lengths, start to saddle to product (Å; atoms in order): C1–C5 3.05, 2.10, 1.55